Calculated start, saddle point and product (gas phase, no zero-point energy; from a machine-learned potential, ±0.6 kcal/mol)

C[C@@H]1C[C@H](Cl)BCN1C → C[C@@H]1C[C@H](BCl)CN1C

Start (Å)
C 2.1 -0.7 0.7
C 0.6 -0.3 0.7
C -0.2 -1.4 0.1
C -1.7 -1.1 0.1
Cl -2.3 -0.7 -1.7
B -2.1 0.4 0.4
C -0.9 1.5 0.5
N 0.4 1.0 0.2
C 0.8 1.2 -1.2
H 2.3 -1.6 1.3
H 2.7 0.1 1.1
H 2.4 -0.9 -0.3
H 0.4 -0.3 1.8
H -0.1 -2.4 0.6
H 0.1 -1.6 -0.9
H -2.3 -1.9 0.4
H -3.2 0.7 0.7
H -1.0 1.8 1.5
H -1.2 2.3 -0.1
H 0.6 2.2 -1.5
H 0.2 0.5 -1.9
H 1.8 0.9 -1.4

Saddle point (Å), 17.4 kcal/mol above the start
C 2.1 -0.7 0.7
C 0.7 -0.3 0.8
C -0.2 -1.5 0.1
C -1.6 -1.1 0.4
Cl -2.4 -0.1 -1.8
B -2.1 0.3 0.1
C -1.0 1.4 0.4
N 0.4 1.0 0.1
C 0.9 1.1 -1.2
H 2.2 -1.6 1.3
H 2.7 0.1 1.1
H 2.4 -1.0 -0.3
H 0.3 -0.2 1.8
H 0.0 -2.5 0.5
H -0.0 -1.4 -0.9
H -2.3 -1.9 0.8
H -3.2 0.6 0.6
H -1.0 1.7 1.4
H -1.1 2.3 -0.2
H 0.6 2.0 -1.6
H 0.4 0.3 -1.9
H 1.9 1.0 -1.3

Product (Å), -27.5 kcal/mol from the start
C 2.2 -0.9 0.3
C 0.9 -0.5 0.8
C -0.3 -1.3 0.2
C -1.5 -0.3 0.5
Cl -2.3 -0.4 -2.3
B -2.6 -0.1 -0.6
C -0.9 1.1 0.8
N 0.6 0.9 0.5
C 0.9 1.3 -0.9
H 2.4 -1.9 0.7
H 3.0 -0.3 0.7
H 2.3 -1.0 -0.8
H 0.8 -0.5 1.9
H -0.4 -2.2 0.7
H -0.2 -1.4 -0.9
H -2.0 -0.7 1.4
H -3.7 0.3 -0.3
H -1.0 1.3 1.8
H -1.3 1.9 0.2
H 0.5 2.3 -1.1
H 0.4 0.7 -1.7
H 1.9 1.3 -1.1

Bond lengths, start to saddle to product (Å; atoms in order): C4–Cl5 1.85, 2.47, 2.90; B6–C7 1.57, 1.63, 2.53; C4–C7 2.68, 2.62, 1.60; Cl5–B6 2.33, 1.95, 1.76